Calculated reactions, lowest barriers found (gas phase, no zero-point energy; relative to separate molecules; products apart, ions in contact; machine-learned potential)

# [SiH4].c1coc(-c2ccncc2)c1
* [SiH3]C1C=C(c2ccco2)CC=N1, Ea = 1.93 ± 0.04 eV, energy change 0.07 ± 0.04 eV
* [SiH3]C1C=CO/C1=C1\C=CN=CC1, Ea = 2.16 ± 0.04 eV, energy change 0.71 ± 0.04 eV
* [SiH3]C1C=NC=C/C1=C1/CC=CO1, Ea = 2.22 ± 0.04 eV, energy change 0.65 ± 0.04 eV
* [SiH3]C1(c2ccco2)C=CNC=C1, Ea = 2.56 ± 0.04 eV, energy change 0.23 ± 0.04 eV


# [SiH4].c1ccc(Cc2ccco2)cc1
* [SiH3][C@H]1C=C[C@H](Cc2ccccc2)O1, Ea = 1.61 ± 0.04 eV, energy change -0.24 ± 0.04 eV
* [SiH3]C1(Cc2ccccc2)C=CCO1, Ea = 1.66 ± 0.04 eV, energy change -0.21 ± 0.04 eV
* [SiH3]C1C=CCC=C1Cc1ccco1, Ea = 2.11 ± 0.04 eV, energy change 0.16 ± 0.04 eV
* [SiH3]C1(Cc2ccco2)C=CCC=C1, Ea = 2.12 ± 0.04 eV, energy change 0.28 ± 0.04 eV
* [SiH3][C@@H]1C=C[C@@H](Cc2ccco2)C=C1, Ea = 2.12 ± 0.04 eV, energy change 0.22 ± 0.04 eV


# FC(F)(F)c1ccco1.[SiH4]
* FC(F)(F)C1([SiH3])C=CCO1, Ea = 1.67 ± 0.03 eV, energy change -0.40 ± 0.03 eV
* FC(F)(F)[C@H]1C=C[C@H]([SiH3])O1, Ea = 1.69 ± 0.03 eV, energy change -0.42 ± 0.03 eV
* FC(F)(F)C1([SiH3])CC=CO1, Ea = 2.57 ± 0.03 eV, energy change -0.50 ± 0.03 eV
* FC(F)(F)C1=CCC([SiH3])O1, Ea = 2.65 ± 0.03 eV, energy change -0.38 ± 0.03 eV
* FC(F)(F)C1=CC([SiH3])CO1, Ea = 2.99 ± 0.03 eV, energy change -0.45 ± 0.03 eV
* FC(F)(F)c1cc([SiH3])co1.[H][H], Ea = 3.37 ± 0.03 eV, energy change 0.12 ± 0.03 eV


# COc1ccco1.[SiH4]
* CO[C@H]1C=C[C@H]([SiH3])O1, Ea = 1.53 ± 0.02 eV, energy change -0.49 ± 0.02 eV
* COC1([SiH3])C=CCO1, Ea = 1.56 ± 0.03 eV, energy change -0.37 ± 0.02 eV
* CO[C@H]1OC=C[C@@H]1[SiH3], Ea = 2.42 ± 0.02 eV, energy change -0.71 ± 0.02 eV


# CN(C)C.Oc1ccco1
* C[NH+](C)C.[O-]c1ccco1, Ea = 0.25 ± 0.03 eV, energy change 0.17 ± 0.03 eV
* CN(C)Cc1ccco1.O, Ea = 4.57 ± 0.03 eV, energy change -0.48 ± 0.03 eV


# CN(C)C.Nc1ccco1
* CN(C)C.N=C1CC=CO1, Ea = 1.27 ± 0.03 eV, energy change 0.18 ± 0.03 eV
* CN(C)C[C@H]1C=C[C@H](N)O1, Ea = 3.07 ± 0.03 eV, energy change -0.30 ± 0.03 eV


# C=CO.COc1ccc(-c2ccco2)cc1
* COc1ccc(C2=CCC(CC=O)O2)cc1, Ea = 1.48 ± 0.03 eV, energy change -0.68 ± 0.03 eV


# C=CO.Cc1ccco1
* C[C@]12C=C[C@H](C[C@@H]1O)O2, Ea = 1.22 ± 0.02 eV, energy change -0.43 ± 0.02 eV
* CC1=CCC(CC=O)O1, Ea = 1.50 ± 0.02 eV, energy change -0.72 ± 0.02 eV
* CC1=CC(CC=O)CO1, Ea = 1.51 ± 0.02 eV, energy change -0.60 ± 0.02 eV
* CC1(CC=O)CC=CO1, Ea = 1.51 ± 0.02 eV, energy change -0.64 ± 0.02 eV
* C[C@H]1OC=C[C@@H]1CC=O, Ea = 1.64 ± 0.02 eV, energy change -0.60 ± 0.02 eV
* C=C1OC=C[C@H]1[C@@H](C)O, Ea = 1.94 ± 0.02 eV, energy change -0.30 ± 0.02 eV
* C=COC1(C)C=CCO1, Ea = 2.11 ± 0.02 eV, energy change 0.00 ± 0.02 eV
* CC1(/C=C\O)C=CCO1, Ea = 2.38 ± 0.02 eV, energy change -0.27 ± 0.02 eV